Computed reactions, easiest found (gas phase, no zero-point energy; reactants and products apart; machine-learned potential)

reaction, barrier, reaction energy (kJ/mol)
CC1C2=C=NCN21>>C=[N+]1[C-](C#N)C1C  28 ± 9  -212 ± 9
CC#CC(N)Cl.CCC(=N)N=N>>CCC1=NNC(C(N)Cl)=C(C)N1  95 ± 4  -259 ± 4
CC#CC(N)Cl.CCC(=N)N=N>>CCC1=NNC(C)=C(C(N)Cl)N1  127 ± 4  -257 ± 4
CC#CC(N)Cl.CCC(=N)N=N>>CC(=N)C(=N)C(N)Cl.CCC#N  267 ± 9  -262 ± 4